Loss of methanol: 12 computed examples (gas phase, electronic energies; products apart; closed-shell steps only; machine-learned potential)

reaction energy, barrier in kcal/mol
CCC(C)(OC)SSC → C=C(CC)SSC.CO: 19.6 ± 0.6, 71.9 ± 0.6
COC(C)(O)C#CO → CC(=O)C#CO.CO: 7.8 ± 0.3, 42.4 ± 0.3
CO[C@H](C)[C@@]1(F)NC1=N → C=CC1(F)NC1=N.CO: 19.2 ± 0.6, 74.2 ± 0.6
CCC(/C=C/CCl)OC → CCC=C=CCCl.CO: 28.9 ± 0.7, 78.7 ± 0.6
CNC=C=C(CF)OC → C/N=C/C#CCF.CO: 18.7 ± 0.6, 47.7 ± 0.6
C/C=C(/N)C(O)OC → C/C=C(/N)C=O.CO: 11.2 ± 0.6, 45.2 ± 0.6
COC(C)(O)C#CO → CC(O)=C=C=O.CO: -10.6 ± 0.3, 42.7 ± 0.3
CCC(C)(OC)SSC → C/C=C(/C)SSC.CO: 17.5 ± 0.6, 72.6 ± 0.6
CO[C@H](S)[C@H](C)S → CC(S)C=S.CO: 18.1 ± 0.5, 38.9 ± 0.5
CC[C@](C)(CO)[C@@H](C)O → C=C(CC)C(C)O.CO: 27.6 ± 0.4, 88.7 ± 2.0
CCC(C)(OC)SSC → C/C=C(\C)SSC.CO: 17.7 ± 0.6, 73.0 ± 0.6
COCNC(C)N1CC1 → C=NC(C)N1CC1.CO: 16.0 ± 0.6, 55.1 ± 0.6